Calculated barriers (gas phase, electronic energies; machine-learned potential)

product, barrier (kcal/mol)

# O=C=C(F)C1CCCC1
O=C[C@]1(F)[C@@H]2CCC[C@@H]21	47.0 ± 2.1
O=C1CCCCC=C1F	71.0 ± 0.7
O=C1CCC[C@@H]2C[C@]12F	71.9 ± 0.7
OC1=C(F)[C@@H]2CC[C@H]1C2	72.0 ± 0.6
O=C1C(F)C12CCCC2	76.0 ± 0.6
C1=CCCC1.OC#CF	77.5 ± 0.7
OC1=C(F)C12CCCC2	96.9 ± 0.8